Calculated reactions, lowest barriers found (gas phase, electronic energies; reactants and products apart; closed-shell steps only)

# CCC(O)C=S.N=CSCO

| product | reaction energy (kJ/mol) | barrier (kJ/mol) |
|---|---|---|
| CCC(C=S)OC=N.OCS | 15 ± 3 | 252 ± 3 |

# CCCN(C#N)CCN

| product | reaction energy (kJ/mol) | barrier (kJ/mol) |
|---|---|---|
| C=CN.CCCN=C=N | 82 ± 3 | 244 ± 3 |
| CCCN1CCNC1=N | -69 ± 3 | 252 ± 3 |
| CCCN1[C]NNCC1 | 156 ± 3 | 350 ± 3 |
| N=C1CCCN1CCN | -58 ± 3 | 379 ± 3 |
| CC(C)N(C#N)CCN | -3 ± 3 | 397 ± 3 |

# NC1=C=NSN1.O=C1CNN1S

| product | reaction energy (kJ/mol) | barrier (kJ/mol) |
|---|---|---|
| N=c1cns[nH]1.O=C1CNN1S | -148 ± 4 | 24 ± 4 |
| NC1(N2CC(=O)N2S)C=NSN1 | -204 ± 4 | 26 ± 4 |
| N=c1cns[nH]1.O=C=CNNS | -74 ± 4 | 27 ± 4 |
| C=NN(S)[C]O.N=c1cns[nH]1 | 3 ± 4 | 112 ± 4 |

# FC([SiH3])P.OC1O/C1=C\Cl

| product | reaction energy (kJ/mol) | barrier (kJ/mol) |
|---|---|---|
| O[C@@H](/C=C/Cl)O[SiH2][C@@H](F)P | -308 ± 3 | 183 ± 3 |

# CC1OON(Cl)/C(=N\N)N1O

| product | reaction energy (kJ/mol) | barrier (kJ/mol) |
|---|---|---|
| CC(O[O-])N(O)/C(N=[NH2+])=N/Cl | 61 ± 9 | 108 ± 9 |
| CC(=O)N(O)/C(N=O)=N/N.Cl | -287 ± 3 | 123 ± 9 |

# CB1O[C@@H]2[C@H](O)[C@@]1(N)[C@H]2C=O

| product | reaction energy (kJ/mol) | barrier (kJ/mol) |
|---|---|---|
| CB(O)O[C@@H]1C=C(N)[C@H]1C=O | -163 ± 3 | 150 ± 3 |
| CB(O/C=C\O)/C(N)=C\C=O | -33 ± 3 | 217 ± 9 |
| CB1OC=C(O)C1(N)/C=C\O | -14 ± 3 | 232 ± 9 |